Lowest calculated barriers found (electronic energies, gas phase; products apart; machine-learned potential)

C[C@H]1OC[C@@]1(O)Cl
- CC1OCC1=O.Cl: barrier 39 ± 1 kcal/mol, ΔE 8 ± 1 kcal/mol
- CC1OC=C1O.Cl: barrier 54 ± 1 kcal/mol, ΔE 27 ± 1 kcal/mol
- C[C@H]1O[C@@]1(O)CCl: barrier 56 ± 1 kcal/mol, ΔE -3 ± 1 kcal/mol
- C=CC(O)(Cl)CO: barrier 65 ± 1 kcal/mol, ΔE -10 ± 1 kcal/mol
- C/C=C(/O)Cl.C=O: barrier 67 ± 2 kcal/mol, ΔE 13 ± 1 kcal/mol
- C=C(O)Cl.CC=O: barrier 71 ± 1 kcal/mol, ΔE 6 ± 1 kcal/mol
- COC(C)C(=O)Cl: barrier 80 ± 1 kcal/mol, ΔE -15 ± 1 kcal/mol